Partners for CC(=O)C1CS1: lowest calculated barriers found (gas phase, electronic energies; reactants and products apart; machine-learned potential)

methylenetrimethylphosphorane: C=C(OP(C)(C)(C)C)C1CS1, barrier 27 ± 3 kJ/mol, ΔE -64 ± 3 kJ/mol
vinyl alcohol: C[C@](O)(CC=O)[C@H]1CS1, barrier 67 ± 3 kJ/mol, ΔE -93 ± 3 kJ/mol
hydrogen bromide: C[C@](O)(Br)[C@H]1CS1, barrier 69 ± 2 kJ/mol, ΔE -39 ± 2 kJ/mol
nitrone: CC(=O)C([S-])CC[N+](C)=O, barrier 95 ± 3 kJ/mol, ΔE 26 ± 9 kJ/mol
furan: C[C@]1([C@H]2CS2)O[C@H]2C=C[C@@H]1O2, barrier 118 ± 3 kJ/mol, ΔE 25 ± 3 kJ/mol
N,N-dimethylvinylamine: C=C(O[C@H](C)N(C)C)[C@H]1CS1, barrier 128 ± 3 kJ/mol, ΔE -17 ± 3 kJ/mol
1,3-butadiene: C[C@]1([C@H]2CS2)CC=CCO1, barrier 133 ± 3 kJ/mol, ΔE -83 ± 3 kJ/mol
imidazole: C[C@]1([C@H]2CS2)O[C@H]2N=C[C@@H]1N2, barrier 134 ± 3 kJ/mol, ΔE 62 ± 3 kJ/mol
hydroxylamine: C[C@](O)(ON)[C@@H]1CS1, barrier 144 ± 2 kJ/mol, ΔE -57 ± 2 kJ/mol
aniline: C[C@](O)(Nc1ccccc1)[C@@H]1CS1, barrier 146 ± 4 kJ/mol, ΔE -42 ± 4 kJ/mol
methyl hydroperoxide: CC(=O)C1CS1=O.CO, barrier 148 ± 3 kJ/mol, ΔE -182 ± 3 kJ/mol
formonitrile oxide: C/C(=C/C[S-])OC=[N+]=O, barrier 155 ± 9 kJ/mol, ΔE 122 ± 9 kJ/mol
methanethiol: CS[C@](C)(O)[C@@H]1CS1, barrier 159 ± 2 kJ/mol, ΔE -56 ± 2 kJ/mol
pyridine: C[C@]1([C@H]2CS2)O[C@H]2C=C[C@@H]1C=N2, barrier 162 ± 4 kJ/mol, ΔE 78 ± 4 kJ/mol
hydrogen cyanide: C=C(OC=N)C1CS1, barrier 167 ± 2 kJ/mol, ΔE 23 ± 2 kJ/mol
isoprene: C=C=C(C)C[C@](C)(O)[C@H]1CS1, barrier 178 ± 3 kJ/mol, ΔE -3 ± 3 kJ/mol